Calculated reactions and barriers (gas phase, electronic energies; relative to the pair in contact; products in contact; from a machine-learned potential, ±2 kJ/mol)

CC(=O)[NH:1][Br:2].[Cl-:3] → CC(=O)[NH:1][Cl:3].[Br-:2] (substitution at nitrogen): broken N1–Br2; formed N1–Cl3; Ea = 114 kJ/mol, energy change -2 kJ/mol

O=[C:2]([CH3:1])[NH:3][Br:4].[Cl-:5] → O=[C:2]=[N:3][CH3:1].[Br-:4].[ClH:5] (loss of bromide): broken C1–C2, N3–Br4, N3–H6; formed C1–N3, H6–Cl5; Ea = 201 kJ/mol, energy change -73 kJ/mol

O=[C:2]([CH3:1])[NH:3][Br:4].[Cl-:5] → O=[C:2]([NH:3][CH3:1])[Cl:5].[Br-:4] (exchange): broken C1–C2, N3–Br4; formed C1–N3, C2–Cl5; Ea = 256 kJ/mol, energy change -108 kJ/mol